Computed reactions, easiest found (gas phase, electronic energies; relative to separate molecules; products apart, ions in contact; closed-shell steps only)

reaction, barrier, reaction energy (kJ/mol)
C=CC(O)(Cl)Cl.ON=C=C=C=S -> OC(Cl)(Cl)CCON=C=C=C=S | 204 ± 4 | -81 ± 4
C=CNOC(C)(CN)NO -> C/C(CN)=N\O.C=C[NH2+][O-] | 127 ± 3 | 151 ± 3
C=CNOC(C)(CN)NO -> CC1(CN)NOCCNO1 | 292 ± 3 | -24 ± 3
C[N+](C)=CC(O)C(C)(C)C -> C=[N+](C)/C=C/O.CC(C)C | 249 ± 9 | 116 ± 3
C[N+](C)=CC(O)C(C)(C)C -> C.C/N=C/C(=[OH+])C(C)(C)C | 326 ± 3 | 126 ± 3
C1NO[C@@H]2O[C@H]12.OC1=NC1 -> O[C@@]1(N2C[C@H]3O[C@H]3O2)CN1 | 141 ± 3 | -111 ± 3
C1NO[C@@H]2O[C@H]12.OC1=NC1 -> C1NO[C@@H]2O[C@H]12.O=C1CN1 | 154 ± 3 | -33 ± 3
C1NO[C@@H]2O[C@H]12.OC1=NC1 -> OC1=N[C@H]2ONC[C@H]2OC1 | 165 ± 3 | -296 ± 3
C1NO[C@@H]2O[C@H]12.OC1=NC1 -> C/N=C(/O)N1C[C@H]2O[C@H]2O1 | 281 ± 3 | -187 ± 3